Isomers by computed energy, kJ/mol (gas phase, no zero-point energy; best shapes found)

CC1CC[O+](C)C1 < C/[O+]=C/CC(C)C < C=C(C)CC[OH+]C < C[OH+]CC=C(C)C < C[O+]1CC(C)(C)C1 < COCC[C+](C)C < CC(C)C1C[O+]1C < C[CH+]CCCOC
0, 17 ± 1, 53 ± 1, 55 ± 1, 66 ± 1, 72 ± 1, 96 ± 1, 143 ± 1

C/C=C/C(=O)C=O < CC1C=C(C=O)O1 < CC1=C/C(=C/O)O1
0, 101 ± 1, 126 ± 1

C[C@@H]1CC[C@](N)(ON)S1 < CC(S)CCC(=N)ON < C=CCCC(N)(S)ON
0, 29 ± 3, 88 ± 3

C#CC1=C(C)OCCCC1 < C#CC(CCC=C)C(C)=O < C#C/C(CCC=C)=C(/C)O < C=CCCC1=C=COC1C
0, 14 ± 2, 25 ± 2, 163 ± 2

C=C1OC=C(C)C1CC < C=C(C)C(C=C=O)CC < CC/C=C(\C)CC=C=O < C#COC/C(C)=C/CC
0, 30 ± 2, 31 ± 2, 196 ± 2

FC(Cl)c1ccc(Cl)cc1 < FC(Cl)=C1C=CC(Cl)C=C1 < FC=C1C=CC(Cl)(Cl)C=C1
0, 114 ± 3, 119 ± 3